Isomers, calculated energies in kcal/mol (electronic energies, gas phase; best shapes found)

| isomer | energy |
|---|---|
| O=N/C=C/C(=O)F | 0.0 |
| O=C(F)C1C=NO1 | 4.0 ± 2.1 |
| O=N/C=C\C(=O)F | 4.2 ± 2.1 |

| isomer | energy |
|---|---|
| CC(=O)OCOC(C)=S | 0.0 |
| C=C(S)OCOC(C)=O | 15.9 ± 0.7 |
| C=C(O)OCOC(C)=S | 25.9 ± 0.7 |
| C=C1OCOC(C)(S)O1 | 29.0 ± 0.7 |
| C=C(OCO)OC(C)=S | 30.7 ± 0.7 |

| isomer | energy |
|---|---|
| C/C(C=O)=C\C1CN1 | 0.0 |
| C/N=C\C1OC=C1C | 20.5 ± 0.6 |
| CC1=CO[C@@H]1[C@@H]1CN1 | 27.2 ± 0.6 |

| isomer | energy |
|---|---|
| CC(C)C#CC(N)=S | 0.0 |
| CC(C)C#CC(=N)S | 10.6 ± 0.6 |
| CC(C)=C=C=C(N)S | 20.5 ± 0.6 |
| CC1CC1=C=C(N)S | 34.3 ± 0.6 |
| CC(C)=C=C=C([NH3+])[S-] | 40.0 ± 0.6 |

| isomer | energy |
|---|---|
| CS(=O)/C=C/C(CC=O)[Si](C)(C)C | 0.0 |
| C=COC(/C=C/[Si](C)(C)C)S(C)=O | 17.7 ± 0.9 |
| C=CO[C-](/C=C/[Si](C)(C)C)[S+](C)O | 40.2 ± 0.9 |
| C=COC(/C=C/[Si](C)(C)C)[S+]([CH2-])O | 46.9 ± 0.9 |

| isomer | energy |
|---|---|
| C=CC(/C=C\O)CC=O | 0.0 |
| C=CC(/C=C/O)CC=O | 1.5 ± 0.4 |
| C=CO/C(O)=C/C=C\C | 4.7 ± 0.4 |
| C=C/C=C/C(O)OC=C | 8.1 ± 0.4 |
| C=CO[C@@H](O)[C@@H]1C=CC1 | 19.1 ± 0.4 |
| C=CO[C@@H]1O[C@H]1/C=C\C | 25.1 ± 0.4 |